Calculated reactions and barriers (gas phase, no zero-point energy; relative to separate molecules; from a machine-learned potential, ±0.8 kcal/mol)

reactant: N[C@@H]1[C@H:1]2[C:2](=O)[N:3]12.OCC[C:5]#[CH:4]
product: N[C@H]([C@H:1]1[CH:4]=[C:5]1CCO)[N:3]=[C:2]=O
bonds: broken C1–C2, C1–N3; formed C1–C4, C1–C5
reaction energy: -54.0 kcal/mol
barrier: 14.1 kcal/mol